Calculated reactions, lowest barriers found (gas phase, no zero-point energy; relative to separate molecules; products apart, ions in contact; closed-shell steps only)

# C=C1N=CCCC1(Cl)OC
  COC1(Cl)CC=CN=C1C   barrier 64.5 ± 0.7 kcal/mol, ΔE -1.6 ± 0.7 kcal/mol
  ClC12CCCN=C1CCO2   barrier 72.1 ± 2.1 kcal/mol, ΔE -18.2 ± 0.7 kcal/mol
  C=C1N=CCC=C1Cl.CO   barrier 73.8 ± 0.7 kcal/mol, ΔE +16.1 ± 0.7 kcal/mol
  C=C1N[C]CCC1(Cl)OC   barrier 83.8 ± 0.7 kcal/mol, ΔE +37.6 ± 0.7 kcal/mol

* * *

# C/C=C/CN[N+](=O)[O-]
  C/C=C/C/N=[N+](\[O-])O   barrier 38.9 ± 0.6 kcal/mol, ΔE +8.3 ± 0.6 kcal/mol
  C[C@@H]1ON2NC[C@@H]1O2   barrier 40.9 ± 0.6 kcal/mol, ΔE +2.3 ± 0.6 kcal/mol
  C=CC(C)O[N+](=N)[O-]   barrier 43.0 ± 0.6 kcal/mol, ΔE +13.7 ± 0.6 kcal/mol
  C/C=C/C=N.O=NO   barrier 51.0 ± 0.6 kcal/mol, ΔE -1.9 ± 0.6 kcal/mol

* * *

# C[C@@H]1C=C2OC[C@H]2C1
  C=CCC(C)C=C=O   barrier 37.5 ± 0.3 kcal/mol, ΔE -16.4 ± 0.3 kcal/mol
  C.C1=CC2=C(C1)CO2   barrier 81.7 ± 0.3 kcal/mol, ΔE +27.6 ± 0.3 kcal/mol

* * *

# OC1=CN=NC1.S=C1C(Cl)N1S
  O[C@@]12C=NN(C1)[C@]1(S2)[C@@H](Cl)N1S   barrier 12.6 ± 0.9 kcal/mol, ΔE -21.4 ± 0.8 kcal/mol
  O[C@@]12C=NN(C1)S[C@]21[C@H](Cl)N1S   barrier 14.0 ± 0.9 kcal/mol, ΔE -17.3 ± 0.8 kcal/mol
  O=C1CN=N[C@@H]1[C@@]1(S)[C@H](Cl)N1S   barrier 14.8 ± 0.8 kcal/mol, ΔE -26.6 ± 0.8 kcal/mol

* * *

# C=C(C)/C=[NH+]/C(C)(C)C
  C=C(C)C.C=C(C)C=[NH2+]   barrier 52.1 ± 0.6 kcal/mol, ΔE +25.1 ± 0.6 kcal/mol
  C=C(C)/C=[NH+]/CC(C)C   barrier 60.3 ± 0.7 kcal/mol, ΔE +3.7 ± 0.6 kcal/mol
  C.C=C(C)C=[N+]=C(C)C   barrier 82.0 ± 0.6 kcal/mol, ΔE +23.8 ± 0.6 kcal/mol
  CC(C)C1=[NH+]C(C)(C)C1   barrier 103.5 ± 0.7 kcal/mol, ΔE +1.9 ± 0.6 kcal/mol
  C.CC1=CC1[NH+]=C(C)C   barrier 110.7 ± 0.7 kcal/mol, ΔE +42.7 ± 0.6 kcal/mol

* * *

# C=C[C@@]1(COC)CC[C@H](C)S1
  C=CCCC(S)(C=C)COC   barrier 70.7 ± 0.8 kcal/mol, ΔE +21.1 ± 0.8 kcal/mol

* * *

# C=CO/N=C\C1CC1
  O=CC/N=C\C1CC1   barrier 35.5 ± 2.1 kcal/mol, ΔE -33.9 ± 0.6 kcal/mol
  C#C.O=NCC1CC1   barrier 79.9 ± 0.6 kcal/mol, ΔE +49.6 ± 0.6 kcal/mol

* * *

# C#C/C(Br)=C(\C)CC
  C=C=C(Br)C(=C)CC   barrier 50.4 ± 0.6 kcal/mol, ΔE +0.7 ± 0.6 kcal/mol
  CCC(C)=C=C=CBr   barrier 59.3 ± 0.6 kcal/mol, ΔE +8.1 ± 0.6 kcal/mol
  C=C=C(Br)/C(C)=C\C   barrier 79.5 ± 0.6 kcal/mol, ΔE +0.6 ± 0.6 kcal/mol
  C=C=C(Br)C1(C)CC1   barrier 82.3 ± 0.6 kcal/mol, ΔE +7.8 ± 0.6 kcal/mol

* * *

# C=C=C(CN=C)C(Cl)(Cl)CC
  C=NCCC#CC(Cl)(Cl)CC   barrier 31.8 ± 0.8 kcal/mol, ΔE +1.2 ± 0.8 kcal/mol
  C#N.C=CC(=C)C(Cl)(Cl)CC   barrier 42.6 ± 0.8 kcal/mol, ΔE -9.8 ± 0.8 kcal/mol
  C=NCC#CC.CC=C(Cl)Cl   barrier 64.4 ± 0.8 kcal/mol, ΔE +23.1 ± 0.8 kcal/mol
  C=C1CN=CC1C(Cl)(Cl)CC   barrier 71.7 ± 0.8 kcal/mol, ΔE -35.2 ± 0.8 kcal/mol
  C=NC1C(C)=C1C(Cl)(Cl)CC   barrier 76.7 ± 2.1 kcal/mol, ΔE +8.0 ± 0.8 kcal/mol

* * *

# CC1=C2CC=C2C1
  C=CC1=C=C(C)C1   barrier 33.9 ± 0.3 kcal/mol, ΔE +14.2 ± 2.0 kcal/mol
  C=C(C)C1=C=CC1   barrier 35.8 ± 0.3 kcal/mol, ΔE +17.5 ± 2.0 kcal/mol
  C=C1CC2=C1CC2   barrier 48.2 ± 0.3 kcal/mol, ΔE -10.0 ± 0.3 kcal/mol

* * *

# CO[C@@]1(C)NSC(=O)[C@@H]1Br
  CC1=NSC(=O)C1Br.CO   barrier 52.8 ± 0.7 kcal/mol, ΔE +8.3 ± 0.7 kcal/mol
  CO.Cc1[nH]sc(=O)c1Br   barrier 53.5 ± 0.7 kcal/mol, ΔE +6.8 ± 0.7 kcal/mol
  COC(C)(NS)C(Br)=C=O   barrier 67.0 ± 0.7 kcal/mol, ΔE +33.1 ± 0.7 kcal/mol
  COC1(C)NSC(O)=C1Br   barrier 78.6 ± 0.7 kcal/mol, ΔE +14.7 ± 0.7 kcal/mol
  CO[C@]1(C)[C@@H](Br)[C@]2(O)SN21   barrier 86.4 ± 0.7 kcal/mol, ΔE +37.3 ± 0.7 kcal/mol
  C[C@@]12NS[C@@](O)(CO1)[C@@H]2Br   barrier 89.8 ± 0.7 kcal/mol, ΔE +2.8 ± 0.7 kcal/mol

* * *

# CC(=O)CSC(C)(C)F
  C[C-](C)[S+]1CC(C)(F)O1   barrier 54.4 ± 0.6 kcal/mol, ΔE +43.0 ± 0.6 kcal/mol
  C/C(O)=C\SC(C)(C)F   barrier 63.5 ± 0.6 kcal/mol, ΔE +8.5 ± 0.6 kcal/mol
  C/C(O)=C/SC(C)(C)F   barrier 69.8 ± 0.7 kcal/mol, ΔE +4.5 ± 0.6 kcal/mol
  C=C(O)CSC(C)(C)F   barrier 72.5 ± 0.7 kcal/mol, ΔE +12.0 ± 0.6 kcal/mol
  CC(=O)CF.CC(C)=S   barrier 81.3 ± 0.7 kcal/mol, ΔE +24.8 ± 0.6 kcal/mol
  CC(=O)CSCC(C)F   barrier 101.5 ± 0.6 kcal/mol, ΔE +3.2 ± 0.6 kcal/mol